[1,3] shift of a group, calculated reaction energy and barrier (gas phase, electronic energies; closed-shell steps only; machine-learned potential)

(reaction energy, barrier; kcal/mol)
C=C(C(N)=O)C1CC1 → NCC(=C=O)C1CC1: 25.2 ± 0.6, 66.5 ± 0.6
NC1=NOC[Si@@]2(O)C[C@@H]12 → NC1=CC[Si]2(O)CON12: -19.5 ± 0.6, 33.3 ± 0.6
CO/C(=C\CCl)C1CC1 → CC(CCl)C(=O)C1CC1: -27.1 ± 0.6, 74.7 ± 0.6
C=C(S)C1CC1 → C=C1[CH-]CC[SH+]1: 50.2 ± 0.4, 60.9 ± 2.0
C=C=COCCC → C=C(C=O)CCC: -35.1 ± 0.3, 68.0 ± 0.3
C=C(S)C1CC1 → SC1=CCCC1: -23.7 ± 0.4, 54.3 ± 2.0